Computed reactions and their energies (electronic energies, gas phase; products apart; ±0.03 eV)

{"reactant": "O=C(O)CN1C=CCC1", "reactions_ev": [{"product": "O=C1CN2CCCC2O1", "reaction_energy": -0.47}, {"product": "OC1(O)CN2CC=CC21", "reaction_energy": 1.19}, {"product": "O=C1CN2CCC(C2)O1", "reaction_energy": -0.09}, {"product": "CN1C=CCC1.O=C=O", "reaction_energy": -0.27, "type": "loss of carbon dioxide"}, {"product": "OCN1C=CCC1.[C-]#[O+]", "reaction_energy": 0.88, "type": "loss of carbon monoxide"}]}